Hydrogen transfer between molecules, calculated (electronic energies, gas phase; relative to separate molecules; products in contact)

(barrier, reaction energy; kcal/mol)
- BrC1CN=N1.CC1=C(S)C1F → BrC1C[NH+]=N1.CC1=C([S-])C1F: 14 ± 1, +13 ± 1
- N=CCN.O=[O+][O-] → [NH+]#CCN.[O-]OO: 24 ± 2, +18 ± 2
- N#CC=N.O=[O+][O-] → N#CC#[NH+].[O-]OO: 29 ± 2, +18 ± 2
- Cl.N=C[N+](=O)[O-] → N=C[N+](=O)O.[Cl-]: 31 ± 1, +29 ± 1
- N#CC=N.NO → N#CC=[NH2+].N[O-]: 32 ± 2, +19 ± 2
- BO.N=C[N+](=O)[O-] → B[O-].N=C[N+](=O)O: 53 ± 2, +52 ± 2